Hydrogen shift, calculated (gas phase, electronic energies; closed-shell steps only; machine-learned potential, ±0.6 kcal/mol)

barrier in kcal/mol
- OC(Cl)N1CCSC1 → OC(Cl)[NH+]1C[CH-]SC1: 82.5
- CC1=CCBO1 → C[C-]1CC[B+]O1: 88.7
- C[SiH2]N[C@H]1N[SiH2]C(=O)[C@@H]1O → C[SiH2]NC1[NH2+][SiH2]C([O-])=C1O: 66.7
- C/C(C=O)=C1/CCNN1 → C/C(=C\[O-])C1=CC[NH2+]N1: 67.8
- CC(Br)N1C=COC1 → CC(Br)N1[CH-][O+]=CC1: 78.0
- C/N=C1/OCC2=CCN(C)B21 → C/N=C1/OCC2=CC=[N+](C)[BH-]21: 88.9